Lowest calculated barriers found (gas phase, no zero-point energy; reactants and products apart; closed-shell steps only)

Reactions of BrC1=NNCC1.C=CCSP
1. C[C@H](CSP)[C@@]1(Br)CCN=N1; reaction energy -1.18 ± 0.03 eV; barrier 1.57 ± 0.03 eV  (addition)
2. BrC1=CCNN1.C=CCSP; reaction energy 0.60 ± 0.03 eV; barrier 3.39 ± 0.03 eV  (hydrogen shift, carried by another molecule)

* * *

Reactions of C=C=C1[C@H](C)C(=O)O[C@@]1(C)O
1. C=C=C(C(C)=O)C(C)C(=O)O; reaction energy -0.09 ± 0.02 eV; barrier 1.88 ± 0.02 eV
2. C=C=C(C(=C)O)C(C)C(=O)O; reaction energy 0.51 ± 0.02 eV; barrier 2.48 ± 0.02 eV
3. C=CC(=O)OC(C)(O)C#CC; reaction energy 1.06 ± 0.02 eV; barrier 2.51 ± 0.02 eV
4. C=C[C@@]12O[C@]1(C)OC(=O)[C@H]2C; reaction energy -0.05 ± 0.02 eV; barrier 3.03 ± 0.02 eV
5. C=C=C1C(=C)OC(=O)C1C.O; reaction energy 0.81 ± 0.02 eV; barrier 3.04 ± 0.02 eV  (loss of water)
6. C=C=C(C(C)=C=O)C(C)(O)O; reaction energy 1.27 ± 0.02 eV; barrier 3.36 ± 0.02 eV
7. C=C=CC(C)C(=O)OC(C)=O; reaction energy 0.27 ± 0.02 eV; barrier 3.41 ± 0.02 eV

* * *

Reactions of C=C(N)[C@H]1C[C@@H]2NN21
1. C=C(N)C1CC=[NH+][N-]1; reaction energy -0.60 ± 0.02 eV; barrier 1.70 ± 0.09 eV  (ring opening)
2. C=C(N)C1CN1C=N; reaction energy -1.13 ± 0.02 eV; barrier 2.22 ± 0.09 eV
3. CC(=N)[C@H]1C[C@@H]2NN21; reaction energy -0.14 ± 0.02 eV; barrier 3.07 ± 0.02 eV  ([1,3] hydrogen shift)

* * *

Reactions of C=CC[C@H](C=N)[C@H](C)C#CC
1. C=CC.CC#CC(C)C=C=N; reaction energy 1.26 ± 0.03 eV; barrier 3.13 ± 0.03 eV  (loss of propene)

* * *

Reactions of CC(=O)N/C=C/O.NO
1. CC(=O)NCC(O)ON; reaction energy -1.10 ± 0.03 eV; barrier 2.14 ± 0.03 eV  (addition)
2. CC(=O)NC(CO)ON; reaction energy -0.86 ± 0.03 eV; barrier 2.20 ± 0.03 eV  (addition)

* * *

Reactions of O=C1C=COCN1O
1. C=[N+](O)C(=O)/C=C\[O-]; reaction energy 0.99 ± 0.02 eV; barrier 1.18 ± 0.02 eV  (ring opening)
2. [O-]C1=CCOC=[N+]1O; reaction energy 1.01 ± 0.02 eV; barrier 2.87 ± 0.02 eV  (hydrogen shift)
3. O=[N+]1COCC=C1[O-]; reaction energy 1.86 ± 0.09 eV; barrier 3.12 ± 0.09 eV  ([1,5] hydrogen shift)
4. O=C1CC2OCN1O2; reaction energy 0.21 ± 0.02 eV; barrier 3.17 ± 0.02 eV
5. O=C/C=C\O/C=N/O; reaction energy 0.93 ± 0.02 eV; barrier 3.50 ± 0.02 eV
6. O=C1C2COCN1O2; reaction energy 1.18 ± 0.02 eV; barrier 4.08 ± 0.03 eV